Calculated relative energies of isomers, kJ/mol (gas phase, electronic energies; best shapes found)

| isomer | energy |
|---|---|
| C=CC(C)OC=O | 0 |
| CC(C=O)CC=O | 2 ± 1 |
| C/C=C\COC=O | 6 ± 1 |
| C[C@H]1C[C@H]1OC=O | 36 ± 1 |
| O[C@@H]1C[C@H]2C[C@H]2O1 | 68 ± 1 |
| O=CC[C@H]1C[C@H]1O | 78 ± 1 |

| isomer | energy |
|---|---|
| ClCC1CCCC1 | 0 |
| CCC/C=C/CCl | 63 ± 2 |
| ClCCC1CCC1 | 81 ± 2 |

| isomer | energy |
|---|---|
| COC(=O)CC(=O)Cl | 0 |
| COC(=O)/C=C(\O)Cl | 21 ± 2 |
| CO/C(O)=C/C(=O)Cl | 31 ± 2 |
| COC(=O)/C=C(/O)Cl | 64 ± 2 |
| C=C(Cl)OC(=O)OC | 83 ± 2 |

| isomer | energy |
|---|---|
| CC(=O)OC1CCC(=O)N1 | 0 |
| CC(=O)O/C=C/CC(N)=O | 84 ± 3 |
| CC(=O)O/C=C/CC(=N)O | 139 ± 3 |
| CC(=O)O/C=C/C=C(/N)O | 163 ± 3 |